Easiest reactions found, calculated (electronic energies, gas phase; reactants and products apart; closed-shell steps only)

reaction, barrier, reaction energy (kcal/mol)
C#CC(=C=NS)NC>>C=C=C(C#[N+][S-])NC,34.7 ± 0.6,-14.0 ± 0.6
C#CC(=C=NS)NC>>C#C/C(=C/N=S)NC,42.1 ± 0.6,-14.0 ± 2.1
C#CC(=C=NS)NC>>C#C/C(=C\N=S)NC,42.9 ± 0.6,-10.0 ± 2.1
C/C=C/P.C=C(Br)CNN>>C[C@H](C=P)[C@@](C)(Br)CNN,27.8 ± 0.7,-25.6 ± 0.7
C/C=C/P.C=C(Br)CNN>>C[C@H](C=P)C[C@H](Br)CNN,28.9 ± 0.7,-27.0 ± 0.7
C/C=C/P.C=C(Br)CNN>>CCC(P)C/C(Br)=C/NN,35.2 ± 0.7,-28.3 ± 0.7
C/C=C/P.C=C(Br)CNN>>C=C[C@H](P)C[C@@H](Br)CNN,36.7 ± 0.7,-23.0 ± 0.7
C/C=C/P.C=C(Br)CNN>>C=C[C@H](P)[C@](C)(Br)CNN,41.0 ± 0.7,-23.2 ± 0.7
C/C=C/P.C=C(Br)CNN>>C=C(Br)CN(N)C(C)CP,45.8 ± 0.7,-17.9 ± 0.7
CC(=S)C=C=CO>>CC1=C/C(=C\O)S1,23.1 ± 0.5,-12.8 ± 0.5
CC(=S)C=C=CO>>CC1(S)C=C1C=O,36.1 ± 0.5,13.7 ± 0.5
CC(=S)C=C=CO>>CC(=S)/C=C\C=O,48.2 ± 0.5,-21.2 ± 0.5
C=C(C)N(C)P1NS1.CCC1=C2[CH-][NH+]21>>CCC1=[N+]2[CH-]C12C(C)(C)N(C)P1NS1,11.4 ± 1.0,-47.2 ± 1.0
CCN(C=O)C(C)=O>>CC/N=C/OC(C)=O,41.6 ± 0.6,16.6 ± 0.6
CCN(C=O)C(C)=O>>C/C(O)=N\C=O.C=C,67.1 ± 0.6,38.1 ± 0.6
CCN(C=O)C(C)=O>>CCO/C(C)=N/C=O,71.1 ± 0.6,19.8 ± 0.6
CCN(C=O)C(C)=O>>CCO/C=N/C(C)=O,71.5 ± 0.6,18.7 ± 0.6
CCN(C=O)C(C)=O>>C=C(O)N(C=O)CC,72.1 ± 0.6,19.6 ± 0.6
CCN(C=O)C(C)=O>>C=C.CC(=O)/N=C\O,79.3 ± 0.6,33.4 ± 0.6
C=NCC(=C)C=O>>C#N.C=C(C)C=O,43.5 ± 0.5,-0.6 ± 0.5
C=NCC(=C)C=O>>C=C=COCN=C,61.3 ± 0.5,36.3 ± 0.5
C=NCC(=C)C=O>>C=[NH+][CH-]C(=C)C=O,67.1 ± 0.5,17.5 ± 0.5
C=NCC(=C)C=O>>O=CC1C=NCC1,70.0 ± 0.5,-17.7 ± 0.5
C=NCC(=C)C=O>>C=C=CN=C.C=O,85.8 ± 0.5,45.6 ± 0.5
C=NCC(=C)C=O>>O=CC1CC=NC1,89.7 ± 0.6,-19.1 ± 0.5
CC(N)C1NCN1>>C=N.CC(N)C=N,50.9 ± 0.5,7.8 ± 0.5
CC(N)C1NCN1>>CC(N)/C=N/CN,64.9 ± 0.6,-12.8 ± 0.5
CC(N)C1NCN1>>C=CC1NCN1.N,76.5 ± 0.5,20.9 ± 0.5
CC(N)C1NCN1>>CC(N)C1=NCN1.[H][H],82.5 ± 0.5,24.5 ± 0.5
CO/N=C\CC#CN>>CO/N=C\CC=C=N,75.7 ± 0.6,-10.8 ± 0.6
CO/N=C\CC#CN>>COC(=N)CC#CN,91.3 ± 0.6,-41.1 ± 0.6
C#COCC(C)=C=C=C>>C=C=C(C=C=O)C(=C)C,19.8 ± 0.4,-51.9 ± 0.4
CC(P)(Cl)ON>>CC(=P)ON.Cl,31.7 ± 0.4,13.2 ± 0.4
CC(P)(Cl)ON>>C=C(P)ON.Cl,34.2 ± 0.4,20.5 ± 0.4
CC(P)(Cl)ON>>CC(=P)Cl.NO,56.3 ± 0.4,17.7 ± 0.4
CC(P)(Cl)ON>>CC(P)(Cl)[NH2+][O-],56.4 ± 2.0,16.4 ± 0.4
CC(P)(Cl)ON>>NOC(P)CCl,67.7 ± 0.4,4.9 ± 0.4
CC(C)=CC(N)OCO>>CC(C)/C=C\N.O=CO,44.8 ± 0.6,-6.3 ± 0.6
CC(C)=CC(N)OCO>>CC(C)=CC=N.OCO,46.3 ± 0.6,12.2 ± 0.6
CC(C)=CC(N)OCO>>C=O.CC(C)=CC(N)O,49.8 ± 0.6,17.9 ± 0.6
CC(C)=CC(N)OCO>>CC(C)[C@H]1OCO[C@H]1N,61.6 ± 0.6,-6.9 ± 0.6
CC(C)=CC(N)OCO>>CC(C)[C@H]1N[C@H]1OCO,85.9 ± 0.7,16.9 ± 0.6
CC1O/C1=C/C=O>>CC1OC=CC1=O,12.9 ± 0.3,-35.7 ± 0.3
CC1O/C1=C/C=O>>CCC(=O)C=C=O,27.4 ± 0.3,-32.6 ± 0.3